Computed reactions, easiest found (electronic energies, gas phase; relative to separate molecules; products apart, ions in contact; closed-shell steps only; from a machine-learned potential)

# CC1=N[C@@H](N)[C@@H](N)C(=O)C1
- CC(=N)CC(=O)C(N)C=N: activation energy 60 ± 1 kcal/mol; ΔE 15 ± 1 kcal/mol
- C/C(CC=O)=N/C(N)=C\N: activation energy 62 ± 1 kcal/mol; ΔE 22 ± 1 kcal/mol
- CC1=N[C@@H](N)[C@@H](N)C(O)=C1: activation energy 72 ± 1 kcal/mol; ΔE 8 ± 1 kcal/mol  ([1,3] hydrogen shift)
- C=C1CC(=O)[C@H](N)[C@H](N)N1: activation energy 72 ± 1 kcal/mol; ΔE 5 ± 1 kcal/mol  ([1,3] hydrogen shift)


# CSC(CO)(CF)C(=O)Br
- CSC(Br)(CO)CF.[C-]#[O+]: activation energy 47 ± 1 kcal/mol; ΔE 10 ± 1 kcal/mol  (loss of carbon monoxide)
- C=O.CS/C(CF)=C(\O)Br: activation energy 49 ± 1 kcal/mol; ΔE 34 ± 1 kcal/mol  (loss of formaldehyde)
- C=O.C[SH+]/C(CF)=C(\[O-])Br: activation energy 52 ± 1 kcal/mol; ΔE 56 ± 1 kcal/mol  (loss of formaldehyde)
- C=S.OC/C(CF)=C(/O)Br: activation energy 55 ± 1 kcal/mol; ΔE 44 ± 1 kcal/mol
- C=S.OC/C(CF)=C(\O)Br: activation energy 58 ± 1 kcal/mol; ΔE 42 ± 1 kcal/mol
- CS[C@@]1(CF)CO[C@]1(O)Br: activation energy 59 ± 1 kcal/mol; ΔE 20 ± 1 kcal/mol


# C=CCC(Cl)(Br)C=N
- C=CCN/C=C(/Cl)Br: activation energy 52 ± 1 kcal/mol; ΔE 8 ± 1 kcal/mol  ([3,3] sigmatropic shift)
- C=C/C=C(\Br)C=N.Cl: activation energy 56 ± 1 kcal/mol; ΔE 8 ± 1 kcal/mol  (loss of hydrogen chloride)
- C=C/C=C(/Br)C=N.Cl: activation energy 57 ± 1 kcal/mol; ΔE 10 ± 1 kcal/mol  (loss of hydrogen chloride)
- Br.C=CCC(Cl)=C=N: activation energy 63 ± 2 kcal/mol; ΔE 28 ± 1 kcal/mol  (loss of hydrogen bromide)
- C=CCC(Br)=C=N.Cl: activation energy 67 ± 1 kcal/mol; ΔE 25 ± 1 kcal/mol  (loss of hydrogen chloride)
- C[C@@H]1C[C@](Cl)(Br)C=N1: activation energy 77 ± 1 kcal/mol; ΔE -18 ± 1 kcal/mol


# C=C(C)N(C)P1NS1.O=C=C(F)CS
- C/C(C/C([O-])=C(\F)CS)=[N+](/C)P1NS1: activation energy 9 ± 1 kcal/mol; ΔE -2 ± 1 kcal/mol  (addition)
- C=C(CO/C=C(/F)CS)N(C)P1NS1: activation energy 42 ± 1 kcal/mol; ΔE -14 ± 1 kcal/mol  (addition)


# CC1=C(O)C1F.N1N[C@H]2O[C@@H]12
- C[C@@H]1[C@@H](F)[C@@]1(O)N1N[C@H]2O[C@H]21: activation energy 32 ± 1 kcal/mol; ΔE -37 ± 1 kcal/mol  (addition)


# C[C@@]1(C#N)C[C@H]2CC=C21
- C=CC1=CCC1(C)C#N: activation energy 25 ± 1 kcal/mol; ΔE -33 ± 1 kcal/mol  (ring opening)


# NCC(S)C(N)=C=C=O
- N=C(C=C=O)C(S)CN: activation energy 45 ± 1 kcal/mol; ΔE -4 ± 1 kcal/mol  ([1,3] hydrogen shift)
- NCC1SC(O)=C=C1N: activation energy 49 ± 1 kcal/mol; ΔE 10 ± 1 kcal/mol
- N/C=C\S.NC#CC=O: activation energy 64 ± 1 kcal/mol; ΔE 36 ± 1 kcal/mol
- NC1=CC(=O)NCC1S: activation energy 66 ± 1 kcal/mol; ΔE -42 ± 1 kcal/mol
- NC/C(S)=C(/N)C#CO: activation energy 79 ± 1 kcal/mol; ΔE 26 ± 1 kcal/mol  ([1,5] hydrogen shift)
- N=C=C=C=O.NCCS: activation energy 94 ± 1 kcal/mol; ΔE 23 ± 1 kcal/mol


# CN1COCCC1Cl
- CN1C=CCOC1.Cl: activation energy 26 ± 1 kcal/mol; ΔE 22 ± 1 kcal/mol  (loss of hydrogen chloride)
- C[NH+]1C=CCOC1.[Cl-]: activation energy 76 ± 1 kcal/mol; ΔE 34 ± 1 kcal/mol  (loss of chloride)
- C=CC(Cl)N(C)CO: activation energy 88 ± 1 kcal/mol; ΔE 14 ± 1 kcal/mol
- CN(CO)C1(Cl)CC1: activation energy 113 ± 1 kcal/mol; ΔE 18 ± 1 kcal/mol


# CC(P)=C=O.NC(N)CC=S
- CC(=P)C(=O)C(S)CC(N)N: activation energy 22 ± 1 kcal/mol; ΔE -27 ± 1 kcal/mol  (addition)
- C=C(P)C(=O)C(S)CC(N)N: activation energy 26 ± 1 kcal/mol; ΔE -23 ± 1 kcal/mol  (addition)
- CC(P)(C=O)S/C=C/C(N)N: activation energy 41 ± 1 kcal/mol; ΔE -19 ± 1 kcal/mol  (addition)


# CCN1CNC1(O)CC
- CCNCNC(=O)CC: activation energy 36 ± 1 kcal/mol; ΔE -28 ± 1 kcal/mol
- CCC(=O)N(CC)CN: activation energy 37 ± 1 kcal/mol; ΔE -28 ± 1 kcal/mol
- CCC1=NCN1CC.O: activation energy 43 ± 1 kcal/mol; ΔE 11 ± 1 kcal/mol  (loss of water)
- C=N.CC/N=C(\O)CC: activation energy 49 ± 1 kcal/mol; ΔE 6 ± 1 kcal/mol  (retro-[2+2] cycloaddition)
- C=NCC.CCC(=N)O: activation energy 53 ± 1 kcal/mol; ΔE 1 ± 1 kcal/mol  (retro-[2+2] cycloaddition)
- CC.CCN1CNC1=O: activation energy 80 ± 1 kcal/mol; ΔE -7 ± 1 kcal/mol  (loss of ethane)


# N#CC[C@@](Cl)(Br)[C@@H]1CN1
- Br.N#C/C=C(/Cl)C1CN1: activation energy 51 ± 1 kcal/mol; ΔE 17 ± 1 kcal/mol  (loss of hydrogen bromide)
- Cl.N#C/C=C(/Br)C1CN1: activation energy 60 ± 1 kcal/mol; ΔE 16 ± 1 kcal/mol  (loss of hydrogen chloride)
- Br.N#CC/C(Cl)=C1/CN1: activation energy 60 ± 2 kcal/mol; ΔE 27 ± 1 kcal/mol  (loss of hydrogen bromide)
- N#C[C@@](Cl)(CBr)[C@@H]1CN1: activation energy 80 ± 1 kcal/mol; ΔE 3 ± 1 kcal/mol
- N=C1C[C@@](Cl)(Br)[C@H]2N[C@@H]12: activation energy 95 ± 1 kcal/mol; ΔE -3 ± 1 kcal/mol


# O=S(=O)(O)OCCC(F)(F)F
- O=S(=O)([O-])[OH+]CCC(F)(F)F: activation energy 38 ± 1 kcal/mol; ΔE 13 ± 1 kcal/mol  ([1,3] hydrogen shift)
- C=CC(F)(F)F.O=S(=O)(O)O: activation energy 46 ± 1 kcal/mol; ΔE 18 ± 1 kcal/mol
- F.O=S(=O)(O)OCC=C(F)F: activation energy 74 ± 1 kcal/mol; ΔE 31 ± 1 kcal/mol  (loss of hydrogen fluoride)
- O=S1(O)(O)OC1CC(F)(F)F: activation energy 81 ± 1 kcal/mol; ΔE 60 ± 1 kcal/mol